Isomers, calculated energies in eV (gas phase, electronic energies; best shapes found; from a machine-learned potential, ±0.02 eV)

CC[C@@H]1CS/C(=N\C)[C@@H]1C  0.00
C=NC(=S)[C@H](C)[C@@H](C)CC  0.87
C=N/C(S)=C(\C)C(C)CC  1.10

---

C/C(S)=C(\F)C=O  0.00
CC(=S)C(F)C=O  0.12
CC1(F)C=COS1  0.27
C=C1S[C@H](O)[C@H]1F  0.30
CC1=C(F)C(O)S1  0.42

---

COP12(OC)O[BH2-][N+]1=C(C)CO2  0.00
C[BH2-]O[P+](OC)(OC)OCC#N  0.90
CBO[PH](OC)(OC)OCC#N  0.91

---

C/C([O-])=N/COO  0.00
CC(=O)NCO[O-]  0.45
C=C([O-])NCOO  0.64